Isomers by computed energy, kcal/mol (gas phase, electronic energies; best shapes found; machine-learned potential)

| isomer | energy |
|---|---|
| CC(=O)CCOC(F)(F)F | 0.0 |
| C/C(O)=C/COC(F)(F)F | 9.9 ± 0.7 |
| C/C(O)=C\COC(F)(F)F | 10.9 ± 0.7 |
| C=C(O)CCOC(F)(F)F | 11.2 ± 0.7 |
| CC1(OC(F)(F)F)CCO1 | 18.3 ± 0.7 |

| isomer | energy |
|---|---|
| C/C=C(\C)C=S | 0.0 |
| C/C=C(/C)C=S | 1.6 ± 0.4 |
| C=C/C(C)=C\S | 4.3 ± 0.4 |
| CC1(C=S)CC1 | 9.8 ± 0.4 |
| CC1=CCC1S | 13.0 ± 0.4 |

| isomer | energy |
|---|---|
| CCN(N)C1CSCN1 | 0.0 |
| CCN1NCNC1CS | 4.7 ± 0.6 |
| C=NC(CS)N(N)CC | 14.2 ± 0.6 |

| isomer | energy |
|---|---|
| N#CC1C=C1/C([S-])=N/[NH3+] | 0.0 |
| N=C1N=C(SN)C2=CC12 | 2.2 ± 0.6 |
| N=C1C2C=C2C(=S)N1N | 5.1 ± 0.6 |
| N=C1C2CC2=C([S-])[N+]1=N | 17.9 ± 2.1 |
| N=C1N(N)[C@@]2(S)C3=C[C@@]132 | 58.3 ± 0.7 |